[4+2] cycloaddition: 12 computed examples (electronic energies, gas phase; relative to separate molecules; closed-shell steps only; from a machine-learned potential)

(reaction energy, barrier; kJ/mol)
- CN/C=C(/C)S.FC1C=CN=C1 → CN[C@@H]1[C@@H]2N=C[C@@H]([C@@H]2F)[C@]1(C)S: -132 ± 4, 66 ± 4
- C=C1C(=N)C1=S.F/C(Cl)=N/CBr → FC1(Cl)NC2=C(CN1CBr)C2=S: -158 ± 4, 74 ± 9
- C=CN=C=O.C=CNS → O=C1CC(NS)CC=N1: -113 ± 3, 82 ± 3
- CC/C(C)=C/F.N=NC1=CC1 → CC[C@@]1(C)[C@H](F)NN=C2C[C@H]21: -230 ± 3, 105 ± 3
- C=CN=C=O.C=CNS → O=C1N=CCCC1NS: -115 ± 3, 111 ± 3
- CC/C(C)=C/F.N=NC1=CC1 → CC[C@@]1(C)[C@@H]2CC2=NN[C@@H]1F: -224 ± 3, 113 ± 3
- C=C1C(=N)C1=S.F/C(Cl)=N/CBr → C=C1C2=C1SN(CBr)C(F)(Cl)N2: -51 ± 4, 126 ± 4
- C#CC=C=NC.NC1=NOS1 → C/N=C1/C=C=CC2(N)SON12: -35 ± 3, 128 ± 3
- CC(=O)C=C=O.CC1C=CN=N1 → CC(=O)[C@@H]1C(=O)N2N=C[C@H]1[C@H]2C: -90 ± 4, 133 ± 4
- C=C=CC#CF.NOCOC=O → C=C1C=C=C(F)C(OCON)O1: -69 ± 4, 142 ± 4
- CC(=O)C=C=O.CC1C=CN=N1 → C[C@@H]1[C@@H]2C=NN1[C@](C)(C=C=O)O2: 25 ± 4, 152 ± 4
- C=CC#N.C=NOC(=O)F → C=NOC1(F)N=C=CCO1: 190 ± 3, 233 ± 3